Computed barriers and reaction energies (gas phase, no zero-point energy; products apart; closed-shell steps only)

reactant: COC(/C=C(/C)[SH:2])=[CH2:1]
product: CO/C(=C/C(C)=[S:2])[CH3:1]
bonds: broken S2–H3; formed C1–H3
barrier: 19.9 ± 0.6 kcal/mol
reaction energy: -4.2 ± 0.6 kcal/mol

reactant: COC(/C=[C:2](/C)S)=[CH2:1]
product: COC1=C[C:2](C)(S)[CH2:1]1
bonds: formed C1–C2
barrier: 49.0 ± 0.6 kcal/mol
reaction energy: +8.9 ± 0.6 kcal/mol

reactant: CO[C:2](=[CH2:1])/[CH:3]=C(/C)[SH:4]
product: CO[C@@H:2]1[CH2:1][C@H:3]1C(C)=[S:4]
bonds: broken S4–H5; formed C1–C3, C2–H5
barrier: 58.0 ± 2.1 kcal/mol
reaction energy: +9.2 ± 0.6 kcal/mol

reactant: C=C(OC)/[CH:1]=C(/C)[SH:2]
product: C=C(OC)[CH2:1]C(C)=[S:2]
bonds: broken S2–H3; formed C1–H3
barrier: 61.4 ± 0.6 kcal/mol
reaction energy: -0.2 ± 0.6 kcal/mol

reactant: C=C(/C=[C:1](/[CH3:2])[SH:3])OC
product: C=C(C=[C:1]=[CH2:2])OC.[SH2:3]
bonds: broken C1–S3, C2–H4; formed S3–H4
barrier: 89.5 ± 0.6 kcal/mol
reaction energy: +35.8 ± 0.6 kcal/mol

reactant: C=[C:1](/C=C(\S)[CH3:2])[O:3]C
product: C=[C:1]=CC(S)=[CH2:2].C[OH:3]
bonds: broken C1–O3, C2–H4; formed O3–H4
barrier: 92.1 ± 0.6 kcal/mol
reaction energy: +35.0 ± 0.6 kcal/mol

reactant: CCC(C)[NH:1][SH:2]
product: CCC(C)[NH2+:1][S-:2]
bonds: broken S2–H3; formed N1–H3
barrier: 41.8 ± 0.4 kcal/mol
reaction energy: +8.7 ± 0.5 kcal/mol

reactant: CC[CH:1](C)[NH:2]S
product: CC/[C:1](C)=[N:2]\S.[H:3][H:4]
bonds: broken C1–H3, N2–H4; formed H3–H4
barrier: 98.2 ± 0.4 kcal/mol
reaction energy: +24.0 ± 0.4 kcal/mol

reactant: C[CH2:1][CH:2](C)[NH:3]S
product: C/[CH:2]=[N:3]\S.C[CH3:1]
bonds: broken C1–C2, N3–H4; formed C1–H4
barrier: 100.6 ± 0.4 kcal/mol
reaction energy: +15.4 ± 0.4 kcal/mol

reactant: OCO[N:1]([Cl:2])[CH2:3]O
product: OCO/[N:1]=[CH:3]/O.[ClH:2]
bonds: broken N1–Cl2, C3–H4; formed Cl2–H4
barrier: 41.2 ± 2.1 kcal/mol
reaction energy: -19.6 ± 0.5 kcal/mol

reactant: OCO[N:1](Cl)[CH2:2][OH:3]
product: OCO[NH:1]Cl.[CH2:2]=[O:3]
bonds: broken N1–C2, O3–H4; formed N1–H4
barrier: 48.4 ± 0.5 kcal/mol
reaction energy: +20.4 ± 0.5 kcal/mol

reactant: OCN(Cl)[O:3][CH2:2][OH:1]
product: OCN(Cl)[OH:3].[O:1]=[CH2:2]
bonds: broken O1–H4, C2–O3; formed O3–H4
barrier: 53.1 ± 0.5 kcal/mol
reaction energy: +17.3 ± 0.5 kcal/mol

reactant: OCO[N:1]([Cl:2])[CH2:3][OH:4]
product: OCO[N:1]([CH2:3][Cl:2])[OH:4]
bonds: broken N1–Cl2, C3–O4; formed N1–O4, Cl2–C3
barrier: 58.1 ± 0.5 kcal/mol
reaction energy: +5.9 ± 0.5 kcal/mol